Lowest calculated barriers found (gas phase, no zero-point energy; reactants and products apart; ±3 kJ/mol)

reaction, reaction energy, barrier (kJ/mol)
C=CC#CC(CO)SC>>C=CC=C=CCO.C=S  117  191
C=CC#CC(CO)SC>>C=CC=C=CSC.C=O  79  213
C=CC#CC(CO)SC>>C=CC#CC(=C)SC.O  42  273
C=CC#CC(CO)SC>>CC=C=C=C(CO)SC  23  297
C=CC#CC(CO)SC>>CSC1C#CCCOC1  67  369
CC(C)(C)O.C[C@]12OC[C@H]1S2>>CC(C)(C)O[C@@H]1CO[C@]1(C)S  -79  194